Computed reactions, easiest found (gas phase, electronic energies; closed-shell steps only; machine-learned potential, ±0.019 eV)

Reactions of CC(=O)C/C=[O+]/C(C)(C)C
1. CC1=CC([OH+]C(C)(C)C)O1; barrier 2.57 eV; energy change 1.43 eV